Calculated reactions, lowest barriers found (gas phase, electronic energies; reactants and products apart; closed-shell steps only; from a machine-learned potential)

Reactions of C[C@H](CS)P[C@@H](C)NCN

| product | barrier (kcal/mol) | reaction energy (kcal/mol) |
|---|---|---|
| C=N[C@H](C)P[C@H](C)CS.N | 54.4 ± 0.7 | 10.6 ± 0.7 |
| C=N.C[C@H](CS)P[C@@H](C)N | 57.6 ± 0.7 | 19.1 ± 0.7 |
| C=S.CCPC(C)NCN | 79.6 ± 0.7 | 28.6 ± 0.7 |

Reactions of C/C(COCS)=C(/Cl)C(C)C

| product | barrier (kcal/mol) | reaction energy (kcal/mol) |
|---|---|---|
| C/C(CO)=C(/Cl)C(C)C.C=S | 40.5 ± 0.8 | 18.9 ± 0.8 |
| C=C(C)C(Cl)C(C)C.O=CS | 50.7 ± 0.8 | -0.9 ± 0.8 |
| CC(C)[C@@H](Cl)[C@]1(C)COCS1 | 57.7 ± 0.8 | -17.1 ± 0.8 |
| CC(C)=C=C(C)COCS.Cl | 63.2 ± 0.8 | 27.1 ± 0.8 |
| CC(C)[C@@]1(Cl)COC[C@@]1(C)S | 84.2 ± 0.8 | -11.9 ± 0.8 |
| C.C=C(COCS)/C(Cl)=C\C | 89.9 ± 0.8 | 21.0 ± 0.8 |
| CC(C)[C@@H](Cl)[C@]1(C)CO[C@H]1S | 99.5 ± 0.8 | -1.5 ± 0.8 |

Reactions of C=C1CO[C@@H](CC)[C@H](C)C1

| product | barrier (kcal/mol) | reaction energy (kcal/mol) |
|---|---|---|
| C=C(C)CC(C)C(=O)CC | 60.2 ± 0.4 | -3.8 ± 0.4 |
| C[C@@H]1C[C@]2(C)CO[C@H]1[C@H]2C | 90.3 ± 0.4 | -10.6 ± 0.4 |
| C=C(C=O)CC(C)CCC | 90.9 ± 2.1 | 1.2 ± 0.4 |
| C.C=C1C=CC(CC)OC1 | 99.3 ± 2.0 | 17.7 ± 0.4 |
| C=C(CCC)CO/C=C/C | 116.1 ± 0.4 | 21.0 ± 0.4 |

Reactions of CC#CC1=NN1.CNCP

| product | barrier (kcal/mol) | reaction energy (kcal/mol) |
|---|---|---|
| CC#CC(=N)NPCNC | 12.5 ± 0.7 | -84.4 ± 0.7 |